Isomers, calculated energies in eV (gas phase, no zero-point energy; best shapes found; ±0.03 eV)

PC1CNCC2=C1OCOC2  0.00
C1OC[C@@H]2CNC[C@H]3P[C@@]23O1  0.32
C=NCC1=C(CP)OCOC1  0.73
C=NCC(P)C1=CCOCO1  0.75
P[C@@H]1CNC[C@]23CO[C@H]2O[C@@H]13  1.61
OCOCC1=C=C(P)CNC1  2.27

OCC(Br)c1ccc(Cl)cc1  0.00
ClC1=CC=C2[C@@H](Br)CO[C@@H]2C1  1.10
OCC(Br)=C1C=CC(Cl)C=C1  1.27
ClC1=C[C@@H]2OC[C@@H](Br)[C@H]2C=C1  1.39

C[C@@H]1CO[C@@](C)(S)S[C@H]1C#N  0.00
CC(=S)S[C@@H](C#N)[C@H](C)CO  0.01
CC(=S)OC[C@@H](C)[C@@H](S)C#N  0.06

OC(=C=C=C1CCO1)C=S  0.00
O=C(C#CC1CCO1)C=S  0.12
O=C(C=S)C1=C=CCCO1  0.17

C[C@@]12CC[C@@H](C1)C(=S)N2  0.00
CC1=CC(C(N)=S)CC1  0.35
CC1=CC(C(=N)S)CC1  0.83
CC1=C/C(=C(\N)S)CC1  0.87
C=C1CC[C@@H]2[C@H]1[C@]2(N)S  1.62

C=C=CC(C)(C=C)C(C)=N  0.00
C=C=CC(C)(C=C)CC=N  0.18
C=C=C[C@@](C)(C=C)[C@H]1CN1  0.85
C#C[C@@H]1[C@@H](C)[C@@]1(C)[C@H]1CN1  1.01
C=C=C[C@@]1(C)[C@@H](C)N2C[C@@H]21  1.03